Computed activation energies (gas phase, no zero-point energy; relative to separate molecules; machine-learned potential, ±0.7 kcal/mol)

From C[C@@H](O)[C@@]([SiH3])(Br)[C@@H](N)CN
- Br.C/C(O)=C(\[SiH3])C(N)CN: barrier 48.8 kcal/mol
- C.NC[C@H](N)[C@]([SiH3])(Br)C=O: barrier 92.7 kcal/mol
- C[C@@H](O)[C@@H]([SiH3])Br.N=CCN: barrier 96.5 kcal/mol
From COC(F)/C(C)=C(/C)CF
- CO/C=C(C)/C(C)=C/F.F: barrier 49.0 kcal/mol
- C=C(CF)/C(C)=C/OC.F: barrier 61.2 kcal/mol
- C=C(C)/C(C)=C(/F)OC.F: barrier 65.4 kcal/mol
- C=C(C)/C(C)=C(\F)OC.F: barrier 66.2 kcal/mol
- CC(=C/F)/C(C)=C/F.CO: barrier 71.9 kcal/mol
- C=C(C)C(=C)C(F)OC.F: barrier 76.0 kcal/mol
- C/C(C=O)=C(\C)CF.CF: barrier 80.1 kcal/mol
- C=C(CF)/C(C)=C/F.CO: barrier 86.7 kcal/mol
From C=CCC1CN1.Nc1ccccc1
- NC1=C[C@@H]2C=C[C@H]1C[C@@H]2C[C@H]1CN1: barrier 40.3 kcal/mol